Isomers by computed energy, kcal/mol (electronic energies, gas phase; best shapes found; from a machine-learned potential)

CC(CP)C(=N)F  0.0
N=C(F)CCCP  0.6 ± 0.5
N[C@@]1(F)C[C@@H]1CP  17.4 ± 0.5

---

CO[C@@H]1NCP(C)[C@H]1N  0.0
CNC(OC)/C(N)=P/C  11.2 ± 0.6
COC1[NH2+]CP(C)[C-]1N  59.3 ± 0.6

---

CC(C)[C@@H](C=N)[C@H](C)CBr  0.0
CC(C)C[C@H](C)[C@H](Br)C=N  0.7 ± 0.7
CC(C)[C@@H]1[C@H](C)[C@H](Br)[C@H]1N  2.3 ± 0.7

---

CC(C)/N=C/N  0.0
CC(C)=NCN  8.6 ± 0.4
C=C(C)NCN  12.0 ± 0.4
C/C=N/CNC  17.7 ± 0.4

---

CCC(=O)/C(C)=P/N  0.0
CC(=P)CCC(N)=O  4.6 ± 0.6
C/C(CCC=O)=P/N  9.6 ± 0.6
CC1(PN)CCC1=O  9.9 ± 0.6
C/C(CCC=O)=P\N  12.1 ± 0.6
C=C(CCC=O)PN  17.3 ± 0.6

---

CC1C=CC(C)(C)O1  0.0
C=C/C=C\C(C)(C)O  12.1 ± 0.3
C=C(C)/C=C\C(C)O  14.1 ± 0.3
CC(C)=C[C@@H]1O[C@H]1C  21.5 ± 0.3
CC1=C[CH-]C(C)(C)[OH+]1  72.6 ± 0.3

---

CC1NCCO1  0.0
C=CNC(C)O  3.0 ± 0.4
C/C=N/CCO  5.5 ± 0.4
C/C=N\CCO  8.1 ± 0.4
C=CNCCO  11.1 ± 0.4
C=COCCN  15.0 ± 0.4
C=NC(C)OC  16.2 ± 0.4
CC1[NH2+]C[CH-]O1  74.2 ± 0.4

---

O=c1nc(NO)[nH]o1  0.0
O=C=N/C(=N\O)NO  10.3 ± 0.6
O=C=N/C(NO)=[NH+]/[O-]  23.2 ± 0.6
OC1=NC2(NO1)NO2  27.4 ± 0.6
O=C=NC1(NO)NO1  28.4 ± 0.6

---

CC(C)(C)O/C=N/O  0.0
CC(C)(C)O/C=[NH+]/[O-]  15.8 ± 0.6
CC1(C)C[NH+]([O-])CO1  20.1 ± 0.6
CC(C)(C)OCN=O  20.5 ± 0.6

---

C=C(C)OB1CC=CC1  0.0
CC1=CC2CCB(C2)O1  4.7 ± 0.6
C=C/C=C\BOC(=C)C  19.4 ± 0.6
CC(C)=[O+][B-]1=CC=CC1  38.4 ± 2.1